Easiest reactions found, calculated (gas phase, electronic energies; reactants and products apart; machine-learned potential)

C/C(CCl)=C(/Cl)CCl
* C=C(Cl)C(=C)CCl.Cl, ΔE = 16.2 ± 0.6 kcal/mol; activation energy 48.4 ± 0.6 kcal/mol

---

C#CC(C)[SiH3]
* CC=C=C[SiH3], ΔE = -5.2 ± 0.4 kcal/mol; activation energy 47.3 ± 2.0 kcal/mol
* C=C1[SiH2]C1C, ΔE = 4.9 ± 0.3 kcal/mol; activation energy 56.8 ± 0.3 kcal/mol
* C=CC(=C)[SiH3], ΔE = -14.5 ± 0.3 kcal/mol; activation energy 82.6 ± 2.0 kcal/mol
* C#CC1C[SiH2]1.[H][H], ΔE = 43.7 ± 0.4 kcal/mol; activation energy 93.2 ± 0.4 kcal/mol

---

NC1=CC(Cl)N1.O=C1C=C(Cl)C1
* N=C1N[C@@H](Cl)[C@@H]1[C@@]1(O)C=C(Cl)C1, ΔE = -27.7 ± 0.8 kcal/mol; activation energy 12.3 ± 0.8 kcal/mol
* NC1=N[C@@H](Cl)[C@@H]1[C@]1(O)C=C(Cl)C1, ΔE = -25.7 ± 0.8 kcal/mol; activation energy 13.4 ± 0.8 kcal/mol
* N=C1N[C@@H](Cl)[C@@H]1[C@@H]1C(=O)C[C@H]1Cl, ΔE = -41.3 ± 0.8 kcal/mol; activation energy 33.3 ± 0.8 kcal/mol

---

C/C=N/C=C\O.C=C=C=CCCl
* C[C@@H]1CC#C[C@@H](CCl)N1/C=C\O, ΔE = 4.4 ± 0.8 kcal/mol; activation energy 31.8 ± 0.8 kcal/mol
* C=C(C#CCCl)C(C)N/C=C\O, ΔE = -21.4 ± 0.9 kcal/mol; activation energy 36.0 ± 0.9 kcal/mol

---

CN=C=N.[CH2-][S+](C)C
* C/N=C(\[NH-])C[S+](C)C, ΔE = -23.5 ± 0.6 kcal/mol; activation energy 8.8 ± 0.6 kcal/mol

---

C[C@@H](F)[C@](C)(O)Cl
* CC(=O)C(C)F.Cl, ΔE = 9.9 ± 0.5 kcal/mol; activation energy 35.3 ± 0.5 kcal/mol
* C=C(O)C(C)F.Cl, ΔE = 21.1 ± 0.5 kcal/mol; activation energy 40.5 ± 0.5 kcal/mol
* C/C(O)=C(\C)F.Cl, ΔE = 19.2 ± 0.5 kcal/mol; activation energy 41.4 ± 0.5 kcal/mol
* C=CC(C)(O)Cl.F, ΔE = 17.0 ± 0.5 kcal/mol; activation energy 61.2 ± 0.5 kcal/mol
* C=C(Cl)C(C)F.O, ΔE = 20.1 ± 0.5 kcal/mol; activation energy 78.5 ± 0.5 kcal/mol